Partners for c1ccccc1: lowest calculated barriers found (electronic energies, gas phase; relative to separate molecules)

| partner | products | barrier (kJ/mol) | reaction energy (kJ/mol) |
|---|---|---|---|
| formonitrile oxide | C1=C[C@H]2C=NO[C@H]2C=C1 | 92 ± 3 | -44 ± 3 |
| hydroxyborane | OBC1C=CC=CC1 | 156 ± 2 | 13 ± 2 |
| vinyl alcohol | O[C@H]1C[C@@H]2C=C[C@H]1C=C2 | 168 ± 2 | 20 ± 2 |
| 2-methoxybutadiene | CO/C(C)=C/Cc1ccccc1 | 216 ± 9 | -93 ± 2 |
| methyl vinyl ether | CO[C@H]1C[C@@H]2C=C[C@H]1C=C2 | 166 ± 2 | 22 ± 2 |
| formaldehyde oxide | C1=C[C@H]2COO[C@H]2C=C1 | 32 ± 2 | -131 ± 2 |